[1,3] hydrogen shift, calculated (gas phase, electronic energies; closed-shell steps only; from a machine-learned potential)

(barrier, reaction energy; kcal/mol)
O=C(O)CNCF → OC(O)=CNCF: 73.7 ± 0.5, +27.0 ± 0.5
NCNCC(=O)O → NCNC=C(O)O: 76.6 ± 0.5, +23.9 ± 0.5
O=C(O)CNOC(F)(F)F → OC(O)=CNOC(F)(F)F: 74.3 ± 0.7, +20.4 ± 0.7
CCN(C)C(C)C=O → CCN(C)/C(C)=C/O: 76.0 ± 0.6, +6.4 ± 0.6
C=C=C(C)C(S)=C=O → C=C=C(C)C(=S)C=O: 54.1 ± 2.1, -3.2 ± 0.6
CC(/C=N\O)CS → CC(CS)CN=O: 81.7 ± 0.5, +15.4 ± 0.5
C=CNCC(=O)O → C=CNC=C(O)O: 76.5 ± 0.5, +25.2 ± 0.5
C/C=C/C(=N)CCl → CC=C=C(N)CCl: 67.7 ± 0.5, +16.9 ± 0.5
FC1(Cl)NC1=S → FC1(Cl)N=C1S: 56.3 ± 0.4, -1.3 ± 0.4
C=CC(O)(CC)C(C)=O → C=CC(O)(CC)C(=C)O: 73.3 ± 0.4, +14.0 ± 0.4
Oc1cc(-c2ccc(C(F)(F)F)cc2)ccn1 → O=C1CC(c2ccc(C(F)(F)F)cc2)=CC=N1: 74.7 ± 1.2, +24.0 ± 1.2
CS(=O)(=O)OCCCl → C=S(=O)(O)OCCCl: 68.8 ± 0.6, +48.5 ± 0.6
O=C(O)CNC(=O)O → O=C(O)CN=C(O)O: 53.4 ± 0.6, +19.0 ± 0.6
C[C@@]1(F)OC(=O)C[C@H]1F → C[C@@]1(F)OC(O)=C[C@H]1F: 78.9 ± 0.6, +21.5 ± 0.6
CC1(N)C=COCC1=N → CC1([NH3+])[C-]=COCC1=N: 67.8 ± 0.6, +60.8 ± 0.6